Substituent effects on [R]C=CC(C)=O with formic acid (addition), calculated (electronic energies, gas phase; relative to separate molecules; lowest routes found; from a machine-learned potential, ±3 kJ/mol)

R = mercapto: CC(=O)/C=C/S.O=CO → CC(=O)CC(S)OC=O

| R | barrier relative to R = H (kJ/mol) | reaction energy (kJ/mol) |
|---|---|---|
| fluoromethyl | -8 | -68 |
| methylthio | -3 | -48 |
| aminomethyl | 6 | -65 |
| H | 0 | -62 |
| acetyl | 27 | -58 |
| propargyl | 7 | -62 |
| mercapto | 13 | -54 |
| trifluoromethoxy | -8 | -69 |
(R = H: 129 kJ/mol)